Partners for NC1=CC1: lowest computed barriers found (gas phase, electronic energies; reactants and products apart)

| partner | products | barrier (kcal/mol) | reaction energy (kcal/mol) |
|---|---|---|---|
| hydroxyborane | N[C@@H]1C[C@H]1BO | 2.6 ± 0.4 | -57.0 ± 0.4 |
| hydrogen chloride | NC1(Cl)CC1 | 3.9 ± 0.3 | -41.5 ± 0.3 |
| nitrone | CN1C[C@@H]2C[C@]2(N)O1 | 7.3 ± 0.6 | -49.5 ± 0.6 |
| formic acid | NC1(OC=O)CC1 | 8.1 ± 0.5 | -40.1 ± 0.5 |
| methylborane | C=C(N)CBC | 16.9 ± 0.4 | -67.5 ± 0.4 |
| 2-methoxybutadiene | COC1=CC[C@@]2(N)C[C@H]2C1 | 18.7 ± 0.7 | -66.0 ± 0.7 |
| hydrogen cyanide | N=CC1CC1=N | 22.9 ± 0.4 | -23.7 ± 0.4 |
| ethanol | CCO.N=C1CC1 | 31.8 ± 0.5 | -13.1 ± 0.5 |
| silane | C=C(N)C[SiH3] | 33.7 ± 0.3 | -63.8 ± 0.3 |
| hydrazine | N=C1CC1.NN | 34.5 ± 0.5 | -13.1 ± 0.4 |
| ammonia | [CH2-]/C(N)=C\[NH3+] | 36.6 ± 2.0 | 5.4 ± 0.3 |
| methanol | CO[C@@H]1C[C@H]1N | 50.3 ± 0.5 | -35.8 ± 0.4 |